Computed reactions, easiest found (gas phase, electronic energies; reactants and products apart; closed-shell steps only; machine-learned potential)

product, barrier, reaction energy (kcal/mol)

# C#N.COc1ccc(/C=C\C#N)cc1
COC1=C[C@H]2N=C[C@H](C#N)C=C2C=C1	40.8 ± 1.0	8.5 ± 1.0

# CC(c1ccccc1)C1CC1
C=CCC(C)c1ccccc1	72.0 ± 2.1	-5.8 ± 0.4
C=C(C)C(C)c1ccccc1	72.4 ± 2.0	-8.0 ± 0.4

# C[C@H](CN)[C@@]1(C)OB1N
C[C@@]1(B(N)O)C[C@@H]1CN	40.1 ± 0.6	-20.5 ± 0.6
C/C(CN)=C(/C)B(N)O	41.6 ± 0.6	-26.2 ± 0.6
C=C(B(N)O)C(C)CN	42.1 ± 0.7	-25.1 ± 0.6
C[C@@H](OB=N)[C@H](C)CN	70.2 ± 0.6	3.8 ± 0.6
C=N.CCC1(C)OB1N	104.9 ± 0.7	21.3 ± 0.6

# C/C=C(\N)N=O.NNCCl
CC/C(N)=N\O.N=[NH+][CH-]Cl	34.0 ± 0.8	3.8 ± 0.7
C[C@H](/C(N)=N\O)[C@H](Cl)NN	50.0 ± 0.8	-38.0 ± 0.7